Computed reactions and their energies (gas phase, no zero-point energy; relative to the pair in contact; products in contact)

C=C(C)C[CH:1]=[CH2:2].[N+](=[N-:3])=[N-:4] → C=C(C)C[CH:1]1[CH2:2][N-:4]N=[N:3]1 ([3+2] cycloaddition): formed C1-N3, C2-N4; reaction energy 9 ± 3 kJ/mol

C=C(C)C[CH:1]=[CH2:2].[N+](=[N-:3])=[N-:4] → C=C(C)C[CH:1]1[CH2:2][N:3]=N[N-:4]1 ([3+2] cycloaddition): formed C1-N4, C2-N3; reaction energy 9 ± 3 kJ/mol

C=CC[C:2](C)=[CH2:1].[N+](=[N-:3])=[N-:4] → C=CC[C:2]1(C)[CH2:1][N-:4]N=[N:3]1 ([3+2] cycloaddition): formed C1-N4, C2-N3; reaction energy 7 ± 3 kJ/mol

C=[C:1](C)[CH2:2]C=[CH2:3].[N-]=[N+]=[N-:4] → C=[C-:1]C.[N-]=[N+]=[N:4][CH2:3]C=[CH2:2] (exchange): broken C1-C2; formed C3-N4; reaction energy 300 ± 3 kJ/mol


Fc1ccc(/[CH:1]=C/[CH3:2])cc1.[CH2:3]=[NH2+:4] → Fc1ccc([CH:1](C=[CH2:2])[CH2:3][NH3+:4])cc1 (addition): broken C2-H5; formed C1-C3, H5-N4; reaction energy -75 ± 4 kJ/mol


C=[CH:1]C.[OH-:2] → C=[C-:1]C.[OH2:2] (hydrogen transfer between molecules): broken C1-H3; formed H3-O2; reaction energy 35 ± 1 kJ/mol

CC=[CH2:1].[OH-:2] → CC=[CH-:1].[OH2:2] (hydrogen transfer between molecules): broken C1-H3; formed H3-O2; reaction energy 39 ± 1 kJ/mol

C=[CH:1]C.[OH-:2] → [CH2-][CH:1](C)[OH:2] (addition): formed C1-O2; reaction energy 34 ± 1 kJ/mol


C[O-:2].Cc1ccc(/C=C/C=[CH2:1])cc1 → C[OH:2].Cc1ccc(/C=C/C=[CH-:1])cc1 (hydrogen transfer between molecules): broken C1-H3; formed H3-O2; reaction energy 23 ± 2 kJ/mol